Loss of hydrogen bromide, calculated (gas phase, electronic energies; products apart, ions in contact; closed-shell steps only; from a machine-learned potential, ±0.6 kcal/mol)

reaction energy, barrier in kcal/mol
BrC1C=CCCO1 → Br.C1=CCOC=C1: 20.2, 35.4
CC1=[O+]C(O)(Br)CO1 → Br.CC1=[O+]C(=O)CO1: 3.6, 49.0
CNC(C)(Br)COC → Br.C=C(COC)NC: 21.7, 20.0
C=COC(C)Br → Br.C=COC=C: 23.9, 41.2
CP(C)/C(=C/[C@H](S)Br)[C@@H](Cl)Br → Br.CP(C)/C(=C/C=S)C(Cl)Br: 16.4, 33.6
C[C@H](CCl)C[C@@H](Br)C=O → Br.CC(/C=C/C=O)CCl: 17.4, 58.7
CC[C@H](C)O[C@H](O)Br → Br.CCC(C)OC=O: -4.9, 12.1
CC(S)(Br)CS → Br.CC(=S)CS: 16.2, 34.9
CS/C(Br)=C(\O)Br → Br.CSC(Br)=C=O: 13.8, 49.4
CP(C)/C(=C/[C@H](S)Br)[C@@H](Cl)Br → Br.CP(C)C(/C=C(/S)Br)=C/Cl: 14.1, 53.9
BrC1CC=CC1 → Br.C1=CCC=C1: 16.4, 51.1
CC[C@H](ON)[C@@H](O)C(=O)Br → Br.CC[C@@H]1ONC(=O)[C@@H]1O: 2.8, 10.1